[4+2] cycloaddition: 12 computed examples (gas phase, no zero-point energy; relative to separate molecules; closed-shell steps only; from a machine-learned potential, ±0.8 kcal/mol)

(reaction energy; kcal/mol)
C=CC=C=C=N.C=C[SiH](C)C → C[SiH](C)C1CCC=CC1=C=N: -58.7
C=C1NCC1=N.CC=C=NC=O → C/C=C1\NC2=C(CN1C=O)NC2: -36.7
C=CC(=O)CO.F/C=C/CNS → OCC1=CC[C@H](F)[C@@H](CNS)O1: -28.9
C=CC#CCF.CCOC(=S)Br → CCOC1(Br)CC=C=C(CF)S1: -9.7
C=CC#CCF.CCOC(=S)Br → CCOC1(Br)SCC=C=C1CF: -7.7
CC1=CC1(N)F.Clc1coc(Cl)n1 → C[C@]12[C@H]([C@H]3O[C@]1(Cl)N=C3Cl)[C@@]2(N)F: -31.7
CNC/C=C/Cl.ClC1=C2CC2=CO1 → CNC[C@H]1[C@H](Cl)[C@@]2(Cl)O[C@@H]1C1=C2C1: -26.6
C=CC=C=C=N.C=C[SiH](C)C → C=C[C@H]1C#CN[C@H]([SiH](C)C)C1: +7.4
COOC(C)=O.S=C1C2=CC12Br → COO[C@]1(C)OSC2=C3[C@H]1[C@]23Br: +32.4
C=C=C1CC1Cl.C=C=C=NC=S → C=C=C1N=CSC(=C)[C@]12C[C@@H]2Cl: -78.6
C=C(F)C=N.CCP(C)C=N → CCP(C)C1NC=C(F)CN1: -24.5
C=CC=C=C=N.C=C[SiH](C)C → C[SiH](C)C1CC=CC(=C=N)C1: -57.7